Calculated reactions, lowest barriers found (gas phase, electronic energies; products apart; closed-shell steps only; ±0.5 kcal/mol)

{
 "reactant": "C=C1NC[C@@]12C[C@@H]2N",
 "reactions_kcal_mol": [
  {
   "product": "CC1=C(C[C]N)CN1",
   "barrier": 67,
   "reaction_energy": 24
  },
  {
   "product": "N[C@H]1C[C@@]12CN1C[C@H]12",
   "barrier": 77,
   "reaction_energy": 17
  },
  {
   "product": "C#C[C@@]1(CN)C[C@@H]1N",
   "barrier": 84,
   "reaction_energy": 7
  }
 ]
}

{
 "reactant": "CC(F)C(=N)S",
 "reactions_kcal_mol": [
  {
   "product": "CC(F)C(N)=S",
   "barrier": 28,
   "reaction_energy": -13,
   "type": "[1,3] hydrogen shift"
  },
  {
   "product": "C=CC(=N)S.F",
   "barrier": 64,
   "reaction_energy": 14,
   "type": "loss of hydrogen fluoride"
  },
  {
   "product": "CC1N=C1S.F",
   "barrier": 73,
   "reaction_energy": 36,
   "type": "loss of hydrogen fluoride"
  },
  {
   "product": "CC(S)C(=N)F",
   "barrier": 74,
   "reaction_energy": -4
  },
  {
   "product": "C/C(F)=C(\\N)S",
   "barrier": 88,
   "reaction_energy": 8,
   "type": "[1,3] hydrogen shift"
  }
 ]
}